Calculated relative energies of isomers, kcal/mol (gas phase, no zero-point energy; best shapes found; from a machine-learned potential)

CCC1=NC(O)CC1  0.0
CCC1(NC=O)CC1  10.2 ± 0.6
CCC1(/N=C/O)CC1  21.9 ± 0.6

CC#CCC(=S)c1ccc(Cl)cc1  0.0
CC1=C2CC(=S)C3=C[C@H]1C(Cl)=C[C@@H]32  49.9 ± 0.9
CC1=C=CC(=S)C12C=CC(Cl)=CC2  57.9 ± 2.2